Isomers by computed energy, kcal/mol (electronic energies, gas phase; best shapes found; from a machine-learned potential, ±0.7 kcal/mol)

CC1=CC(=O)OCC(C)C1  0.0
C=CCOC(=O)CC(=C)C  17.6
C=C(C)CC1(O)CC=CO1  20.0
C=C(C)C=C1OCCCO1  31.2
C=CCOC1(O)CC(=C)C1  48.8

---

CC(=O)ON(C)C=N  0.0
C=NCNOC(C)=O  11.4
C=C1ONCN(C)O1  62.0

---

C=C(C)C(C)([SiH3])Br  0.0
C/C([SiH3])=C(/C)CBr  0.2
C[C@]1([SiH3])C[C@]1(C)Br  7.5
C[C@H]1[SiH2][C@@]1(C)CBr  9.3

---

C[C@H]1CO[C@](F)(C(=O)O)O1  0.0
CO[C@]1(F)O[C@@H](C)OC1=O  7.5
COC1(F)OCCOC1=O  19.1
C=COC(F)(OC)C(=O)O  24.2
CO/C(F)=C(/O)OCC=O  57.7

---

COC/C=C/C(C)=S  0.0
C=C(S)/C=C/COC  4.6
COCC1C=C(S)C1  12.1

---

CC(=O)OC1CCOB1O  0.0
CC1(O)CC=C(B(O)O)O1  2.8
C=CC(OC(C)=O)B(O)O  5.6
CC(=O)OC/C=C/B(O)O  5.6
C=CC(O)B(O)OC(C)=O  13.1
C=C1O[C@H](C)[C@H](B(O)O)O1  16.6
C=C[C@H]1O[C@](C)(O)OB1O  16.8

---

C=C(/C=C/C(F)(F)F)OC  0.0
COC1=CC(C(F)(F)F)C1  5.5
CO/C(=C/C=C(F)F)CF  20.6
C=[O+][C-](C)/C=C/C(F)(F)F  39.6

---

C=CC1=C(N(C)N)CCO1  0.0
C=CC(=O)C(C=C)N(C)N  0.8
C/C=C1/OCC[C-]1[N+](C)=N  8.1

---

NCC(=O)OC1CCOC1  0.0
O=C1CNCCC(CO)O1  4.0
C=CC(CO)OC(=O)CN  9.1
C=C[C@H]1CO[C@@](O)(CN)O1  12.3
C[C@H]1OC[C@@H]1OC(=O)CN  14.8
C=CC(CO)O/C(O)=C\N  34.5

---

O=CN1SCC1=O  0.0
O=C1CSOC=N1  8.4
O=C=CS/N=C\O  19.7